Loss of methane, calculated (gas phase, electronic energies; products apart; closed-shell steps only; from a machine-learned potential)

barrier, reaction energy in kcal/mol
COC(Cc1ccc(C#N)cc1)OC>>C.COC(=O)Cc1ccc(C#N)cc1  92.0 ± 2.2  -18.5 ± 1.0
CO[C@H](C(C)C)[C@@](C)(N)Cl>>C.CO/C(=C(\N)Cl)C(C)C  121.9 ± 0.8  21.9 ± 0.7
COCC(CN(C)C)(OC)OC>>C.C/N=C/C(COC)(OC)OC  92.5 ± 2.2  8.2 ± 0.8
COC(C)(OC)c1cccs1>>C.COC(=O)Cc1cccs1  96.8 ± 0.8  -15.4 ± 0.8
CCC(CC(C)=O)(OC)OC>>C.CCC(C=C=O)(OC)OC  96.4 ± 0.4  28.2 ± 0.5
CC1(O)CC(=S)N=N1>>C.O=C1CC(=S)N=N1  93.4 ± 0.6  14.2 ± 0.6